Calculated relative energies of isomers, eV (gas phase, no zero-point energy; best shapes found)

isomer,energy
O=CC(Br)/C=C\CC(=O)O,0.00
OC1(O)CC=CC(Br)=CO1,0.47 ± 0.03
OC1=CC=C[C@H](Br)[C@H](O)O1,0.48 ± 0.03
O=CC(Br)/C=C\C=C(O)O,0.83 ± 0.03
O=C/C(Br)=C/C1CC1(O)O,1.31 ± 0.03

---

isomer,energy
CC[SiH2]C(N)C(=N)S,0.00
CC[SiH2]/C(N)=C(\N)S,0.03 ± 0.02
CC[SiH2]C(=N)C(N)S,0.17 ± 0.02
CC[SiH2]/C(N)=C(\[NH3+])[S-],0.75 ± 0.02

---

isomer,energy
C[C@H]1S[C@@H]1C=O,0.00
C[C@H]1S[C@H]1C=O,0.07 ± 0.02
SC1C=CCO1,0.31 ± 0.02
C=CC(S)C=O,0.37 ± 0.02
O=CC1(S)CC1,0.42 ± 0.02
C=C/C(S)=C\O,0.47 ± 0.02
C=C[C@H]1S[C@@H]1O,0.58 ± 0.02

---

isomer,energy
O=C(Br)C[SiH3],0.00
C=C(Br)O[SiH3],0.03 ± 0.02
O/C(Br)=C\[SiH3],0.80 ± 0.02

---

isomer,energy
O=C[C@]1(O)C[C@H]1F,0.00
O[C@H]1[C@H]2[C@@H](F)[C@@]21O,1.33 ± 0.02
O=C[C@H]1[C-]([OH2+])[C@@H]1F,3.54 ± 0.02

---

isomer,energy
CC1(C)N=CCC(S)C1=O,0.00
CC1(C)N=CCC(S)=C1O,0.09 ± 0.03
CC1(C)N[C@H]2C[C@H](S2)C1=O,0.21 ± 0.03
CC(C)(C=O)/N=C\C=C\S,1.02 ± 0.03
CC1(C)N2C=C[C@H](S)[C@]21O,1.11 ± 0.03
CC1(C)N[C]CC(S)C1=O,1.52 ± 0.03